Loss of water, calculated barrier and reaction energy (gas phase, no zero-point energy; products apart; closed-shell steps only; from a machine-learned potential)

barrier, reaction energy in kJ/mol
C#C/C(N=C)=C(/N)O>>C#CC(=C=N)N=C.O  310 ± 2  153 ± 2
C/C(O)=C(\O)C(C)O>>C=C/C(O)=C(/C)O.O  316 ± 1  54 ± 1
C/C(P)=C(\CO)CBr>>C=C(P)C(=C)CBr.O  268 ± 2  45 ± 2
O[C@@H]1OCS[C@H]1SCS>>O.SCSC1=COCS1  287 ± 3  72 ± 3
C=C=C(CF)NC(C)N(C)O>>C=C=C(CF)NC(C)N=C.O  266 ± 3  -99 ± 3
CC/C(=C(/N)Cl)C1(O)CC1>>CCC(C(=N)Cl)=C1CC1.O  173 ± 3  69 ± 3